Calculated reactions, lowest barriers found (gas phase, no zero-point energy; reactants and products apart; closed-shell steps only; from a machine-learned potential)

{
 "reactant": "C#C/C=C(\\CO)[C@H]1C[C@@H]1C",
 "reactions_kcal_mol": [
  {
   "product": "C=C=C/C(=C/O)[C@H]1C[C@@H]1C",
   "barrier": 47.5,
   "reaction_energy": -6.3,
   "error": 0.4,
   "type": "[1,5] hydrogen shift"
  },
  {
   "product": "C=C=C[C@]1([C@H]2C[C@@H]2C)CO1",
   "barrier": 64.1,
   "reaction_energy": 10.8,
   "error": 0.4
  },
  {
   "product": "C#C/C=C(/C=C(C)C)CO",
   "barrier": 66.4,
   "reaction_energy": -9.4,
   "error": 2.0
  }
 ]
}

* * *

{
 "reactant": "BrC1CCN=N1",
 "reactions_kcal_mol": [
  {
   "product": "Br.C1=NN=CC1",
   "barrier": 42.5,
   "reaction_energy": 11.5,
   "error": 0.4,
   "type": "loss of hydrogen bromide"
  },
  {
   "product": "C=CBr.C=[N+]=[N-]",
   "barrier": 52.0,
   "reaction_energy": 38.3,
   "error": 0.4,
   "type": "retro-[3+2] cycloaddition"
  },
  {
   "product": "Br.C1=CN=NC1",
   "barrier": 54.9,
   "reaction_energy": 15.9,
   "error": 2.1,
   "type": "loss of hydrogen bromide"
  },
  {
   "product": "BrN1CCC=N1",
   "barrier": 54.9,
   "reaction_energy": 18.7,
   "error": 2.2,
   "type": "[1,3] shift of a group"
  },
  {
   "product": "BrC1CC=[NH+][N-]1",
   "barrier": 64.3,
   "reaction_energy": 15.2,
   "error": 0.5,
   "type": "[1,2] hydrogen shift"
  },
  {
   "product": "BrC1=NN=CC1.[H][H]",
   "barrier": 65.9,
   "reaction_energy": 28.9,
   "error": 0.4,
   "type": "loss of hydrogen"
  },
  {
   "product": "BrC1CN=NC1",
   "barrier": 74.6,
   "reaction_energy": 0.2,
   "error": 0.5
  }
 ]
}

* * *

{
 "reactant": "B1NO1.C[SiH2]C1SS1",
 "reactions_kcal_mol": [
  {
   "product": "C[SiH](C1SS1)[NH+]1[BH2-]O1",
   "barrier": 4.1,
   "reaction_energy": -31.6,
   "error": 0.6,
   "type": "addition"
  },
  {
   "product": "C[SiH](C1SS1)[O+]1[BH2-]N1",
   "barrier": 7.3,
   "reaction_energy": -26.5,
   "error": 0.6,
   "type": "addition"
  }
 ]
}

* * *

{
 "reactant": "C=C/C(C)=C\\SC(C)C",
 "reactions_kcal_mol": [
  {
   "product": "C=CC.C=CC(C)C=S",
   "barrier": 52.9,
   "reaction_energy": 30.8,
   "error": 0.6,
   "type": "loss of propene"
  },
  {
   "product": "C=CC(=C)C.CC(C)=S",
   "barrier": 75.2,
   "reaction_energy": 19.7,
   "error": 2.1
  },
  {
   "product": "C=C[C@H](C)[C@H]1C[C@H](C)S1",
   "barrier": 102.3,
   "reaction_energy": 3.0,
   "error": 0.6
  }
 ]
}

* * *

{
 "reactant": "C[C@](S)(Br)[C@@H]1CPSC1",
 "reactions_kcal_mol": [
  {
   "product": "Br.CC(=S)C1CPSC1",
   "barrier": 38.6,
   "reaction_energy": 15.2,
   "error": 0.7,
   "type": "loss of hydrogen bromide"
  },
  {
   "product": "C1CPSC1.CC(=S)Br",
   "barrier": 78.9,
   "reaction_energy": 19.1,
   "error": 0.6
  },
  {
   "product": "C.S=C(Br)C1CPSC1",
   "barrier": 88.1,
   "reaction_energy": 16.6,
   "error": 2.1,
   "type": "loss of methane"
  }
 ]
}

* * *

{
 "reactant": "CC(C)=C=CO.ClC12CN1NS2",
 "reactions_kcal_mol": [
  {
   "product": "CC(C)(/C=C\\O)N1SC2(Cl)CN12",
   "barrier": 62.4,
   "reaction_energy": -34.9,
   "error": 0.9,
   "type": "addition"
  }
 ]
}

* * *

{
 "reactant": "C#CC#CN.C=CCC#CO",
 "reactions_kcal_mol": [
  {
   "product": "C=CC=C=C(O)C(=C)C#CN",
   "barrier": 26.4,
   "reaction_energy": -51.5,
   "error": 0.8,
   "type": "addition"
  },
  {
   "product": "C=C=C=C=N.C=CCC=C=O",
   "barrier": 26.5,
   "reaction_energy": -33.4,
   "error": 0.8
  },
  {
   "product": "C=CCC1=C(O)C(N)=C=C=C1",
   "barrier": 30.4,
   "reaction_energy": -69.8,
   "error": 0.8,
   "type": "[4+2] cycloaddition"
  },
  {
   "product": "NC1=C=C=CCC1CC#CO",
   "barrier": 33.5,
   "reaction_energy": -13.2,
   "error": 0.8,
   "type": "[4+2] cycloaddition"
  }
 ]
}

* * *

{
 "reactant": "C=CCC1CCN=N1",
 "reactions_kcal_mol": [
  {
   "product": "C=CCN1CCC=N1",
   "barrier": 39.8,
   "reaction_energy": 4.0,
   "error": 0.6,
   "type": "[3,3] sigmatropic shift"
  },
  {
   "product": "C[C@H]1C[C@H]2CC=NN21",
   "barrier": 48.1,
   "reaction_energy": 3.3,
   "error": 0.6
  },
  {
   "product": "C1=NN2CCCC2C1",
   "barrier": 55.4,
   "reaction_energy": -16.0,
   "error": 0.6
  },
  {
   "product": "C=CCC1=NN=CC1.[H][H]",
   "barrier": 64.2,
   "reaction_energy": 25.6,
   "error": 0.6,
   "type": "loss of hydrogen"
  },
  {
   "product": "C1C[C@H]2C[C@@H](C1)N=N2",
   "barrier": 95.8,
   "reaction_energy": -18.0,
   "error": 0.7
  }
 ]
}